Calculated relative energies of isomers, kcal/mol (gas phase, no zero-point energy; best shapes found; ±0.6 kcal/mol)

| isomer | energy |
|---|---|
| COCc1cccc(C=[N+]=[N-])c1 | 0.0 |
| COCC1=CC=CC2=CN=NC21 | 18.2 |
| COCC1=CC2=CN=NC2C=C1 | 20.0 |

---

| isomer | energy |
|---|---|
| Cc1cccc(N)c1 | 0.0 |
| CC1=CC=CC(=N)C1 | 25.6 |
| C=C1C=CCC(N)=C1 | 25.8 |
| CC1=CC(=N)CC=C1 | 25.9 |
| CC1=C=CC=C(N)C1 | 73.9 |